Easiest computed reactions found for C=CC(C)=O, by partner (gas phase, no zero-point energy; reactants and products apart; closed-shell steps only)

| partner | products | barrier (kJ/mol) | reaction energy (kJ/mol) |
|---|---|---|---|
| 1,3-butadiene | CC(=O)C1CC=CCC1 | 69 ± 2 | -178 ± 2 |
| methyl vinyl ether | COC1CCC=C(C)O1 | 83 ± 2 | -133 ± 2 |
| diazomethane | CC(=O)C1CCN=N1 | 44 ± 2 | -152 ± 2 |
| trimethylamine | C/C(O)=C/CCN(C)C | 183 ± 3 | -55 ± 3 |
| phosphoric acid | C=CC(C)(O)OP(=O)(O)O | 22 ± 3 | -30 ± 3 |
| 2-methoxybutadiene | COC1=CCC(C(C)=O)CC1 | 75 ± 2 | -179 ± 2 |
| hydrogen bromide | C/C(O)=C/CBr | 26 ± 2 | -49 ± 2 |
| methyl hydroperoxide | COOCCC(C)=O | 180 ± 1 | -76 ± 1 |
| acetic acid | CC(=O)CCOC(C)=O | 120 ± 2 | -61 ± 2 |
| performic acid | CC(=O)C1CO1.O=CO | 79 ± 2 | -198 ± 2 |
| nitrone | CC(=O)C1CON(C)C1 | 40 ± 3 | -121 ± 3 |
| hydrogen peroxide | C/C(O)=C/COO | 92 ± 1 | -40 ± 1 |
| phosphaethene | CC1=CCCPO1 | 51 ± 2 | -188 ± 2 |
| formaldehyde oxide | C=CC1(C)OCOO1 | -25 ± 1 | -207 ± 1 |
| methylamine | CNC/C=C(/C)O | 58 ± 2 | -56 ± 2 |
| dimethylborane | CB(C)CCC(C)=O | 16 ± 2 | -144 ± 2 |
| pyridine | CC(=O)[C@H]1C[C@H]2C=C[C@@H]1N=C2 | 106 ± 3 | -19 ± 3 |